[1,5] hydrogen shift, calculated barrier and reaction energy (gas phase, electronic energies; closed-shell steps only)

(barrier, reaction energy; kJ/mol)
- CN/C(C)=C(/C)C(F)=C=C=N → C/N=C(C)/C(C)=C(/F)C=C=N: 32 ± 3, -41 ± 3
- CCC(O)/C(C)=C\C=S → CC/C(O)=C(C)\C=C/S: 98 ± 3, -6 ± 3
- O/C=C\C1=CC1 → O=CC=C1CC1: 108 ± 1, -78 ± 1
- C[BH2-]O/C(=[O+]\C)c1ccco1 → CBO/C(OC)=C1\CC=CO1: 120 ± 3, -20 ± 3
- C#CCC/N=C(\CB(O)O)OC → C#CCC/[NH+]=C(\CB([O-])O)OC: 164 ± 4, 123 ± 4
- CO/C(CB(O)O)=N/C[SiH3] → CO/C(CB([O-])O)=[NH+]/C[SiH3]: 166 ± 3, 129 ± 3
- BC1COC(=C)N=C1C → BC1=C(C)N=C(C)OC1: 182 ± 3, -73 ± 3
- C=C/C=C(/OC)C(=C)CC → C=C=C/C(OC)=C(\C)CC: 191 ± 2, 64 ± 2
- CO/C(CC(N)=O)=N/CN → CO/C(CC(=N)[O-])=[NH+]/CN: 223 ± 3, 143 ± 3
- CCC(O)/C(C)=C\C=S → C=C(/C=C/S)C(O)CC: 275 ± 3, 17 ± 3
- C=CC(O)C1=C(N=O)C(=C)N1 → C=CC(O)C1=NC(C)=C1N=O: 295 ± 3, 70 ± 9
- CC#CC#CN → CC=C=C=C=N: 315 ± 2, -1 ± 2
- CC#CC1=CSSNC1C → C=C=C=C1CSSNC1C: 326 ± 3, 45 ± 3
- BC1COC(=C)N=C1C → BC1COC(C)=NC1=C: 338 ± 3, -35 ± 3
- CC1C=C(O)/C1=C/F → CC1=CC(O)=C1CF: 357 ± 2, 129 ± 2
- CC1N=C(C(O)=C=S)ON1 → CC1=N/C(=C(/O)C=S)ON1: 363 ± 4, -87 ± 3
- C=C(CF)/C(Cl)=C/N → C/C(CF)=C(/Cl)C=N: 364 ± 2, 10 ± 2